Isomers by computed energy, kJ/mol (gas phase, electronic energies; best shapes found; ±1.5 kJ/mol)

| isomer | energy |
|---|---|
| O=C1C=COC(F)C1=O | 0 |
| O=CC(=O)C(=O)/C=C\F | 58 |
| O=C1C(O)=C=COC1F | 191 |

| isomer | energy |
|---|---|
| C=CC1=NC(C)(N)C1=C | 0 |
| C=C=C(C=C)/N=C(\C)N | 9 |
| C=C1/C(=C/C)N2CC12N | 78 |
| C=CC1=C2C[NH2+]C2(C)[N-]1 | 283 |

| isomer | energy |
|---|---|
| C=CC(O[SiH2]F)SC | 0 |
| CS[C@H]1O[SiH2]C[C@H]1F | 124 |
| C=C(F)C(O[SiH3])SC | 222 |

| isomer | energy |
|---|---|
| CCC1(O)CCC(=O)O1 | 0 |
| CCC(=O)CCC(=O)O | 3 |
| C/C=C(\O)CCC(=O)O | 44 |
| CC/C(O)=C\CC(=O)O | 62 |
| CCC1(O)CC=C(O)O1 | 104 |
| CCC(O)(O)CC=C=O | 129 |

| isomer | energy |
|---|---|
| CC#CC(C)(C=C=O)COC | 0 |
| C=C=C1/C(=C/O)C1(C)COC | 115 |
| CC#CC(C)(C#CO)COC | 133 |

| isomer | energy |
|---|---|
| O=C1CC(=O)C(O)O1 | 0 |
| O=C/C(O)=C\C(=O)O | 5 |
| O=C1CC(O)OC1=O | 10 |
| O=CC(=O)CC(=O)O | 11 |
| O=CC(=O)C=C(O)O | 34 |
| O=C1C=C(O)OC1O | 39 |